Loss of hydrogen fluoride: 7 computed examples (electronic energies, gas phase; closed-shell steps only; ±0.6 kcal/mol)

barrier in kcal/mol
CC(C)(C)C(=O)F>>CC1(C)CC1=O.F  81.7
C=NOC(F)(CC)OC>>C=NO/C(=C\C)OC.F  55.1
C[BH2-][OH+]CC(F)(F)F>>C[BH2-][OH+]C=C(F)F.F  82.8
CCC1(Cl)OPNN1F>>CCC1(Cl)[N-][NH+]=PO1.F  17.3
C[C@@]1(Br)C[C@H]1F>>Br[C@]12C[C@H]1C2.F  98.8
CN[C@@](N)(CF)[C@H](C)CF>>C=C(C)C(N)(CF)NC.F  63.1
CN1CCSCC(C)(F)C1>>CC1=CN(C)CCSC1.F  55.3